Calculated reaction energies (electronic energies, gas phase; products apart, ions in contact; closed-shell steps only; from a machine-learned potential, ±2 kJ/mol)

Reactions of OCCOB(O)O
* O.OB1OCCO1, ΔE = 64 kJ/mol
* C=CO.OB(O)O, ΔE = 86 kJ/mol
* C=COB(O)O.O, ΔE = 39 kJ/mol
* CC(O)OB(O)O, ΔE = -44 kJ/mol
* O/C=C\OB(O)O.[H][H], ΔE = 127 kJ/mol


Reactions of SC1=C(Cl)CNC1
* Sc1c[nH]cc1Cl.[H][H], ΔE = 51 kJ/mol
* C=[NH+]C/C(Cl)=C/[S-], ΔE = 187 kJ/mol
* SC1C=C(Cl)CN1, ΔE = 4 kJ/mol
* SC1=CC(Cl)NC1, ΔE = -20 kJ/mol
* C=NC/C(Cl)=C/S, ΔE = 57 kJ/mol
* S=C1CNC=C1Cl.[H][H], ΔE = 90 kJ/mol
* CNCC(Cl)=C=S, ΔE = 104 kJ/mol
* C=NC/C(S)=C/Cl, ΔE = 60 kJ/mol


Reactions of C=CN(C)CCC(C)C=N
* C=CC(C)C=N.C=CNC, ΔE = 83 kJ/mol
* C=CN(C)C/C=C/C.C=N, ΔE = 115 kJ/mol
* C=C.C=NCCC(C)C=N, ΔE = 88 kJ/mol
* C[C@@H]1N(C)CC[C@@]1(C)C=N, ΔE = -67 kJ/mol
* C=CCCN(C)C=C.C=N, ΔE = 125 kJ/mol
* C#N.C=CN(C)CCCC, ΔE = 39 kJ/mol


Reactions of CSB1CCCCC(C)C1
* C/C=C/B(CCCC)SC, ΔE = 56 kJ/mol


Reactions of CP(C)C[N+]#N
* C=[P+](C)C.N#N, ΔE = -136 kJ/mol
* C=[N+]=NP(C)C, ΔE = 81 kJ/mol


Reactions of F[C@@]12OO[C@@H]1[C@H]2Cl
* O=CC(Cl)C(=O)F, ΔE = -484 kJ/mol